Easiest reactions found, calculated (gas phase, electronic energies; relative to separate molecules; products apart, ions in contact; closed-shell steps only)

Start: CON=C=C(O)C(O)CF

| product | barrier (kcal/mol) | reaction energy (kcal/mol) | kind |
|---|---|---|---|
| C=O.N#C[C@@H](O)[C@H](O)CF | 19.2 ± 0.8 | -46.0 ± 0.7 | loss of formaldehyde |
| CO/N=C/[C@@]1(O)O[C@@H]1CF | 40.9 ± 0.7 | -11.0 ± 0.7 |  |
| CONC#CO.O=CCF | 49.1 ± 0.7 | 43.3 ± 0.7 |  |
| C/C(N=O)=C(\O)C(O)CF | 62.4 ± 0.8 | -27.6 ± 0.7 | [1,3] shift of a group |

Start: OC/C(O)=C/C=S

| product | barrier (kcal/mol) | reaction energy (kcal/mol) | kind |
|---|---|---|---|
| O=C(/C=C\S)CO | 4.4 ± 0.5 | -2.0 ± 0.5 | [1,5] hydrogen shift |
| OC1(/C=C\S)CO1 | 52.0 ± 0.6 | 23.7 ± 0.5 |  |
| OCC(O)=C=CS | 70.6 ± 0.5 | 29.2 ± 0.5 | [1,3] hydrogen shift |
| O/C=C(O)/C=C/S | 71.5 ± 0.5 | 9.0 ± 0.5 | [1,5] hydrogen shift |
| OC1(CC=S)CO1 | 72.3 ± 0.5 | 23.4 ± 0.5 |  |
| C=C(O)/C=C/SO | 96.0 ± 0.5 | 17.4 ± 0.5 | [1,5] shift of a group |

Start: C=C(C)C(C#N)CCN

| product | barrier (kcal/mol) | reaction energy (kcal/mol) | kind |
|---|---|---|---|
| CC1(C)NCCC1C#N | 55.0 ± 0.6 | -13.6 ± 0.6 |  |
| CC1(C)[C@@H](N)C[C@@H]1C#N | 67.0 ± 2.1 | -1.1 ± 0.6 |  |
| C#CC.N=C=CCCN | 84.9 ± 0.6 | 63.2 ± 0.6 |  |
| C=C(C)[C@@H]1C[C@H](N)C1=N | 104.3 ± 0.7 | 18.2 ± 0.6 |  |
| C=C(C)C(C)C#N.C=N | 108.0 ± 0.7 | 22.5 ± 0.6 |  |

Start: CO[N+](=O)[O-].[N-]=[N+]=N

| product | barrier (kcal/mol) | reaction energy (kcal/mol) | kind |
|---|---|---|---|
| CO[N+]([O-])(O)N=[N+]=[N-] | 43.3 ± 0.7 | 33.1 ± 0.6 | addition |
| CO[N+]1([O-])NO1.N#N | 50.9 ± 2.1 | 19.1 ± 0.6 |  |
| CN=[N+]=[N-].O=[N+]([O-])O | 61.1 ± 0.6 | -1.9 ± 0.6 |  |
| C=O.N=[N+]=N.O=N[O-] | 66.2 ± 2.1 | 33.3 ± 2.1 | loss of formaldehyde |

Start: C=NSCC=S.N/C=C/C=N/O

| product | barrier (kcal/mol) | reaction energy (kcal/mol) | kind |
|---|---|---|---|
| NC1C=CN(O)CN1SCC=S | 18.9 ± 0.8 | -14.3 ± 0.8 | [4+2] cycloaddition |
| C=NS/C=C/SC(/C=N/O)CN | 27.2 ± 0.9 | -13.6 ± 0.8 | addition |
| CN(SCC=S)C(C=N)/C=N/O | 44.7 ± 0.8 | -5.5 ± 0.8 | addition |
| CN(SCC=S)C(/C=C/N)N=O | 46.7 ± 2.2 | 3.3 ± 0.8 | addition |

Start: C=P.CC(C)CO[N+](=O)[O-]

| product | barrier (kcal/mol) | reaction energy (kcal/mol) | kind |
|---|---|---|---|
| CC(C)CON1OCPO1 | 16.3 ± 0.7 | -22.5 ± 0.7 | [3+2] cycloaddition |
| C=[PH+]OCC(C)C.O=N[O-] | 23.9 ± 0.7 | -0.3 ± 2.1 | substitution at oxygen |
| C=[PH+]ON([O-])OCC(C)C | 28.9 ± 2.1 | 28.0 ± 2.1 | addition |
| C=PON(O)OCC(C)C | 42.3 ± 2.1 | -16.5 ± 0.7 | addition |
| C=[PH](OCC(C)C)[N+](=O)[O-] | 42.4 ± 2.2 | -39.7 ± 0.7 |  |
| C=P[N+](=O)[O-].CC(C)CO | 52.1 ± 2.2 | -30.0 ± 0.7 |  |

Start: N/C(=C\C=O)NO[SiH3]

| product | barrier (kcal/mol) | reaction energy (kcal/mol) | kind |
|---|---|---|---|
| N=C(/C=C\O)NO[SiH3] | 8.9 ± 0.6 | 5.2 ± 0.6 | [1,5] hydrogen shift |
| N=C(CC=O)[NH2+][SiH2][O-] | 44.4 ± 0.6 | -37.1 ± 0.6 |  |
| N=C(N)C(C=O)O[SiH3] | 50.7 ± 2.1 | -31.8 ± 0.6 | [1,3] shift of a group |
| N=C(CC=O)NO[SiH3] | 63.8 ± 0.6 | 5.1 ± 0.6 | [1,3] hydrogen shift |

Start: CC(=O)OCC(C#N)CO

| product | barrier (kcal/mol) | reaction energy (kcal/mol) | kind |
|---|---|---|---|
| C=C(C#N)CO.CC(=O)O | 48.6 ± 0.7 | 13.7 ± 0.7 | loss of acetic acid |
| C=O.CC(=O)OCC=C=N | 54.1 ± 0.7 | 44.2 ± 0.7 | loss of formaldehyde |
| C=C(C#N)COC(C)=O.O | 64.7 ± 0.7 | 11.8 ± 0.7 | loss of water |
| CC1(O)N=C=C(CO)CO1 | 69.9 ± 0.8 | 61.3 ± 0.7 |  |
| C=C=O.N#CC(CO)CO | 77.9 ± 0.7 | 39.2 ± 0.7 | loss of ketene |
| CC=O.N#CC(C=O)CO | 78.2 ± 0.7 | 31.3 ± 0.7 | loss of acetaldehyde |
| CC(=O)OCC1COC1=N | 80.9 ± 0.7 | 12.3 ± 0.7 |  |
| CC(=O)OCC(=C=N)CO | 90.9 ± 0.7 | 25.7 ± 0.7 |  |
| C=O.CC(=O)OCCC#N | 96.0 ± 0.7 | 18.5 ± 0.7 | loss of formaldehyde |
| C[C]O.N#CC(C=O)CO | 105.3 ± 0.7 | 82.2 ± 0.7 |  |

Start: CC(=O)NCC([SiH3])C#N

| product | barrier (kcal/mol) | reaction energy (kcal/mol) | kind |
|---|---|---|---|
| C/C(O)=N\CC([SiH3])C#N | 48.4 ± 0.6 | 13.6 ± 0.6 | [1,3] hydrogen shift |
| CC1(O)N=C=C([SiH3])CN1 | 59.1 ± 0.6 | 57.8 ± 0.6 |  |
| C=C(O)NCC([SiH3])C#N | 69.1 ± 0.6 | 26.3 ± 0.6 | [1,3] hydrogen shift |
| C.N#CC([SiH3])CN=C=O | 87.8 ± 0.6 | 19.5 ± 0.6 | loss of methane |

Start: O=S(=O)([O-])OCc1ccco1

| product | barrier (kcal/mol) | reaction energy (kcal/mol) | kind |
|---|---|---|---|
| O=S1(=O)OC/C(=C\C=C/[O-])O1 | 58.2 ± 0.8 | 39.1 ± 0.8 |  |
| C=C1C=CC(OS(=O)(=O)[O-])O1 | 61.8 ± 0.8 | 4.9 ± 0.8 | [3,5] sigmatropic shift |
| O=Cc1ccco1.O=[SH](=O)[O-] | 77.0 ± 0.8 | 14.8 ± 0.8 |  |
| O=S1(=O)O/C=C\C=C(/[O-])CO1 | 97.5 ± 0.8 | 61.0 ± 0.8 | shift of a group |

Start: COCC(C)C#N

| product | barrier (kcal/mol) | reaction energy (kcal/mol) | kind |
|---|---|---|---|
| C=C(C)C#N.CO | 66.2 ± 0.5 | 15.0 ± 0.5 | loss of methanol |
| C=CC.COC#N | 80.0 ± 0.5 | 32.8 ± 0.5 | loss of propene |
| COCC(C)=C=N | 91.6 ± 0.5 | 26.8 ± 0.5 |  |
| C=O.CC=C=NC | 94.8 ± 0.5 | 42.0 ± 0.5 | loss of formaldehyde |
| CC1COCC1=N | 96.6 ± 0.5 | -0.2 ± 0.5 |  |
| C.CC(C#N)C=O | 97.5 ± 2.1 | 1.8 ± 0.5 | loss of methane |
| CCC(C#N)CO | 110.8 ± 2.1 | -10.4 ± 0.5 |  |
| COCC1CC1=N | 115.9 ± 0.5 | 40.0 ± 0.5 |  |

Start: N#C/C=N\CO.OC(O)=C1CO1

| product | barrier (kcal/mol) | reaction energy (kcal/mol) | kind |
|---|---|---|---|
| N=C(/C=N\CO)C1(C(=O)O)CO1 | 13.8 ± 0.8 | -49.3 ± 0.8 | addition |
| N=C(/C=N\CO)O/C(O)=C1/CO1 | 51.3 ± 0.9 | -9.8 ± 0.8 | addition |